Loss of ammonia: 12 computed examples (gas phase, electronic energies; products apart; closed-shell steps only; ±0.6 kcal/mol)

(barrier, reaction energy; kcal/mol)
- C[C@@H]1C[C@@H](N)C=C1F → CC1=C(F)C=CC1.N: 57, +10
- N=CNNC(N)ON → N.N=CN/N=C\ON: 53, +13
- CC(C)(N)NS → CC(C)=NS.N: 53, +8
- CC(N)(/N=C(\O)O[SiH3])[SiH2]O → C/C(=N\C(=O)O[SiH3])[SiH2]O.N: 16, +8
- CCC[C@@H](C)[C@](C)(N)ON → C=C(ON)C(C)CCC.N: 80, +19
- C#COC(=C)P(C)CNN → C#COC(=C)P(C)C=N.N: 62, -12
- NC1C=C(Br)CC1 → BrC1=CCC=C1.N: 56, +12
- C=C(CC(N)O)N(C)C → C=C(/C=C/O)N(C)C.N: 76, +19
- C[C@@H]1C[C@@H](N)C=C1F → CC1C=CC=C1F.N: 69, +14
- CCC(C)(N)CONC → C=C(CC)CONC.N: 71, +18
- N[C@@H]1N[C@@H]2O[C@H]1N(F)C2=O → N.O=C1[C@@H]2N=C[C@@H](O2)N1F: 51, +23
- C[C@@]1(F)NSC[C@@]1(N)O → CC1(F)NSCC1=O.N: 41, +14